Calculated reactions, lowest barriers found (electronic energies, gas phase; reactants and products apart; closed-shell steps only)

Reactions of CSC(C)(Cl)Cl
→ C[C-](Cl)[S+](C)Cl: reaction energy 25.8 ± 0.4 kcal/mol, Ea = 39.5 ± 0.4 kcal/mol
→ C=C(Cl)SC.Cl: reaction energy 17.1 ± 0.4 kcal/mol, Ea = 41.9 ± 0.5 kcal/mol
→ CC(C)(Cl)SCl: reaction energy -2.7 ± 0.4 kcal/mol, Ea = 66.4 ± 0.4 kcal/mol

Reactions of CC(P)P(C)O.FC1=C(Br)CO1
→ C[C@@H](P[C@]1(F)OC[C@H]1Br)P(C)O: reaction energy -36.1 ± 0.8 kcal/mol, Ea = 66.1 ± 0.9 kcal/mol

Reactions of C=C(CBS)[C@@H](SC)[C@H](N)F
→ C=C(CBS)/C(=C/N)SC.F: reaction energy 11.0 ± 0.8 kcal/mol, Ea = 37.3 ± 0.8 kcal/mol
→ C/C(=C\C(N)F)CBS.C=S: reaction energy 30.0 ± 0.8 kcal/mol, Ea = 45.2 ± 0.8 kcal/mol
→ C=C(CBS)C(C=N)SC.F: reaction energy 18.9 ± 0.8 kcal/mol, Ea = 46.7 ± 0.8 kcal/mol
→ CS[C@H](C1CB(S)C1)[C@H](N)F: reaction energy 2.1 ± 0.8 kcal/mol, Ea = 50.2 ± 0.8 kcal/mol
→ CS[C@H]([C@H]1CBSC1)[C@H](N)F: reaction energy -9.5 ± 0.8 kcal/mol, Ea = 68.1 ± 0.8 kcal/mol

Reactions of C=C=NC(C)(C)CCC
→ C=CC.C=CN=C(C)C: reaction energy 16.6 ± 0.6 kcal/mol, Ea = 53.1 ± 0.6 kcal/mol
→ CC1=NC(C)(C)CC1C: reaction energy -31.8 ± 0.6 kcal/mol, Ea = 71.2 ± 0.7 kcal/mol
→ C#CNC(C)(C)CCC: reaction energy 15.0 ± 0.6 kcal/mol, Ea = 90.3 ± 0.6 kcal/mol

Reactions of CO[C@@H]1BNC[C@H]1C
→ CO[C@@H]1[BH2-][NH+]=C[C@H]1C: reaction energy 25.0 ± 0.6 kcal/mol, Ea = 64.4 ± 0.6 kcal/mol
→ CC1=CBNC1.CO: reaction energy 6.2 ± 0.6 kcal/mol, Ea = 64.9 ± 0.6 kcal/mol
→ C=C(C)C(BN)OC: reaction energy 6.8 ± 0.6 kcal/mol, Ea = 98.5 ± 0.6 kcal/mol
→ C=NBC(CC)OC: reaction energy 24.5 ± 0.6 kcal/mol, Ea = 114.8 ± 0.6 kcal/mol

Reactions of C#CC(=O)C(C)NN
→ C=C=C([O-])C(C)N=[NH2+]: reaction energy 43.4 ± 2.1 kcal/mol, Ea = 43.8 ± 0.6 kcal/mol
→ C=C=C([O-])/C(C)=[NH+]\N: reaction energy 17.1 ± 0.6 kcal/mol, Ea = 58.1 ± 0.6 kcal/mol
→ C=C=C=O.C=CNN: reaction energy 27.9 ± 0.6 kcal/mol, Ea = 58.9 ± 0.6 kcal/mol

Reactions of C=C(C)OC(C)SN=N
→ C=C(C)OC(C)S.N#N: reaction energy -56.5 ± 0.6 kcal/mol, Ea = 26.7 ± 0.6 kcal/mol
→ C[C@@H]1O[C@@](C)(CN=N)S1: reaction energy -4.0 ± 0.6 kcal/mol, Ea = 52.0 ± 2.1 kcal/mol

Reactions of C=C1CSP1C.FC1C[SiH2]1
→ C=C1CS[SiH2]C(F)CP1C: reaction energy -61.0 ± 0.7 kcal/mol, Ea = 27.0 ± 0.7 kcal/mol
→ C=C(CSPC)[Si@@H]1C[C@@H]1F: reaction energy -22.9 ± 0.7 kcal/mol, Ea = 51.2 ± 0.7 kcal/mol

Reactions of NC1(F)C[SiH2]C=C1F
→ C=C(N)/C(F)=C\[SiH2]F: reaction energy -26.6 ± 0.6 kcal/mol, Ea = 27.5 ± 0.6 kcal/mol
→ F.NC1=C[SiH2]C=C1F: reaction energy 12.3 ± 0.6 kcal/mol, Ea = 39.4 ± 0.6 kcal/mol
→ F.N=C1C[SiH2]C=C1F: reaction energy 11.0 ± 0.6 kcal/mol, Ea = 40.0 ± 0.6 kcal/mol
→ F.NC1=C(F)C=[SiH]C1: reaction energy 35.0 ± 0.6 kcal/mol, Ea = 48.9 ± 0.6 kcal/mol
→ [NH3+]C1(F)C[SiH]=C[C-]1F: reaction energy 57.6 ± 0.6 kcal/mol, Ea = 59.6 ± 0.6 kcal/mol
→ NC1[SiH2]CC(F)=C1F: reaction energy 15.6 ± 0.6 kcal/mol, Ea = 79.5 ± 0.6 kcal/mol
→ F[C@@]12C[SiH2]C[C@]1(F)N2: reaction energy 17.8 ± 0.6 kcal/mol, Ea = 82.6 ± 0.6 kcal/mol

Reactions of CC(=C=N)/C(C)=N\O
→ C/C(C=N)=C(\C)N=O: reaction energy 5.3 ± 0.6 kcal/mol, Ea = 38.2 ± 0.6 kcal/mol

Reactions of C=CSSC(F)=C=O
→ O=C(CC=S)C(F)=S: reaction energy -14.5 ± 0.6 kcal/mol, Ea = 12.5 ± 0.6 kcal/mol
→ O=C1SC1(F)CC=S: reaction energy -8.7 ± 0.6 kcal/mol, Ea = 24.9 ± 0.6 kcal/mol
→ C=CSC(=O)C(F)=S: reaction energy -19.3 ± 0.6 kcal/mol, Ea = 39.9 ± 2.1 kcal/mol
→ C=C=S.O=CC(F)=S: reaction energy 12.8 ± 0.6 kcal/mol, Ea = 42.8 ± 0.6 kcal/mol

Reactions of CC(C)[C@@]1(F)C[C@H](Cl)[C@@]1(N)O
→ CC(C)[C@@]1(F)C[C@H](Cl)C1=O.N: reaction energy 15.9 ± 0.8 kcal/mol, Ea = 37.2 ± 0.8 kcal/mol
→ CC(C)C(F)(CCCl)C(N)=O: reaction energy -25.5 ± 0.8 kcal/mol, Ea = 55.6 ± 0.8 kcal/mol
→ CC(C)[C@@]1(F)C[C@H](Cl)C1=N.O: reaction energy 18.3 ± 0.8 kcal/mol, Ea = 61.8 ± 0.8 kcal/mol